Calculated reaction path (gas phase, electronic energies; machine-learned potential, ±0.6 kcal/mol)

C/C=C1/CCC(N)=N1 → C/C=C1/CCC(=N)N1 ([1,3] hydrogen shift)

18
reactant, positions in Å
C -0.48 1.71 -2.32
C -1.14 0.80 -1.34
C -0.53 0.24 -0.29
C -1.18 -0.68 0.74
C 0.03 -1.27 1.48
C 1.13 -0.37 0.98
N 2.37 -0.40 1.56
N 0.83 0.42 0.02
H -0.59 1.34 -3.34
H 0.58 1.80 -2.10
H -0.92 2.71 -2.29
H -2.19 0.57 -1.48
H -1.79 -0.09 1.42
H -1.82 -1.43 0.28
H -0.06 -1.24 2.56
H 0.23 -2.30 1.18
H 2.63 -1.24 2.04
H 3.10 0.06 1.05

18
transition state, 51.6 kcal/mol above the reactant
C 0.06 1.90 -2.06
C -0.76 0.85 -1.39
C -0.33 0.07 -0.40
C -1.12 -1.04 0.30
C -0.27 -1.42 1.54
C 1.01 -0.69 1.25
N 2.20 -0.51 1.77
N 0.94 0.08 0.18
H 0.18 1.69 -3.12
H 1.05 1.96 -1.61
H -0.40 2.89 -1.98
H -1.78 0.71 -1.73
H -1.21 -1.89 -0.37
H -2.12 -0.71 0.56
H -0.70 -1.04 2.47
H -0.12 -2.49 1.65
H 2.56 -1.04 2.54
H 2.18 0.31 0.66

18
product, +1.6 kcal/mol relative to the reactant
C 0.02 2.01 -1.95
C -0.75 0.90 -1.30
C -0.28 0.06 -0.38
C -1.01 -1.09 0.28
C -0.20 -1.35 1.55
C 1.17 -0.76 1.25
N 2.29 -0.91 1.84
N 1.01 0.06 0.16
H 0.19 1.82 -3.01
H 1.00 2.15 -1.48
H -0.51 2.95 -1.87
H -1.77 0.75 -1.62
H -0.96 -1.96 -0.38
H -2.05 -0.86 0.46
H -0.62 -0.81 2.41
H -0.13 -2.40 1.82
H 2.20 -1.55 2.62
H 1.77 0.62 -0.16

Changing bonds at start, saddle and product (Å; atoms numbered as listed): N7–H18 1.01, 1.38, 2.57; N8–H18 2.52, 1.34, 1.00